Computed reactions and their energies (gas phase, electronic energies; reactants and products apart; ±3 kJ/mol)

Reactions of C=CC(O)(Br)C(=C)CF
* Br.C=CC(=O)C(=C)CF, energy change +31 kJ/mol  (loss of hydrogen bromide)
* Br.C=C=C(O)C(=C)CF, energy change +125 kJ/mol  (loss of hydrogen bromide)
* OC1=CCCC1(Br)CF, energy change -94 kJ/mol
* OC1=C(CF)CCC1Br, energy change -98 kJ/mol
* C[C@H]1C/C(=C/F)[C@]1(O)Br, energy change +2 kJ/mol
* C#C.C/C(CF)=C(/O)Br, energy change +161 kJ/mol  (loss of acetylene)

Reactions of C=C(C)SNCC(O)O
* CC(C)=S.N=CC(O)O, energy change +43 kJ/mol
* C=C(C)SNCC=O.O, energy change +54 kJ/mol  (loss of water)
* C=C=C.OC(O)CNS, energy change +169 kJ/mol
* C=C(C)SNC.O=CO, energy change +23 kJ/mol  (loss of formic acid)

Reactions of N#COC(=S)Cl.O=C1C2OP12
* N#COC(S)(Cl)P1OC1=C=O, energy change -59 kJ/mol

Reactions of NN[C@H]1C[C@](S)(CO)O1
* N=[NH+][CH-]CC(O)(S)CO, energy change +20 kJ/mol
* NNC(O)CC(=S)CO, energy change -29 kJ/mol
* C=C(S)CO.NNC=O, energy change -7 kJ/mol  (retro-[2+2] cycloaddition)